Isomers, calculated energies in kcal/mol (gas phase, no zero-point energy; best shapes found; machine-learned potential, ±0.2 kcal/mol)

| isomer | energy |
|---|---|
| O=C(O)CO | 0.0 |
| O=CC(O)O | 19.4 |
| OC=C(O)O | 26.8 |
| O[C@@H]1O[C@@H]1O | 35.0 |
| O[C@@H]1O[C@H]1O | 36.9 |